Isomers, calculated energies in kcal/mol (gas phase, electronic energies; best shapes found)

isomer,energy
O=P(O)(O)OP(=O)(O)OCC(F)F,0.0
O=P([O-])(OCC(F)F)O[P+](O)(O)O,9.8 ± 0.9
O=P1(O)OCC(F)OP(O)(O)(F)O1,10.5 ± 0.9
O=P([O-])([OH2+])OP(=O)(O)OCC(F)F,23.8 ± 0.9

isomer,energy
CC1N=NCS1,0.0
C=C/N=N/CS,20.7 ± 0.4
C/C=N/N1CS1,28.4 ± 0.4